Isomers, calculated energies in kcal/mol (gas phase, no zero-point energy; best shapes found; ±0.8 kcal/mol)

CN(C(=O)C(=O)Cl)C1=CNO1  0.0
CN(OC(Cl)=C=O)C(=O)C=N  12.2
CN(OC(Cl)=C=O)C1=CNO1  81.9